Computed reactions, easiest found (gas phase, no zero-point energy; products apart; closed-shell steps only; machine-learned potential, ±0.03 eV)

**C=CC(O)CN(N)CN**

| product | barrier (eV) | reaction energy (eV) | kind |
|---|---|---|---|
| C=CC(O)CNN.C=N | 2.54 | 0.96 |  |
| C=C/C=C\N(N)CN.O | 3.24 | 0.39 | loss of water |
| C=C=CCN(N)CN.O | 3.40 | 1.13 | loss of water |
| C=CC=O.CN(N)CN | 3.97 | 0.63 |  |


**CCC(=C=O)C(C)(O)F**

| product | barrier (eV) | reaction energy (eV) | kind |
|---|---|---|---|
| CC/C(C(=O)F)=C(/C)O | 1.40 | -0.73 | [1,3] shift of a group |
| CCC(=C=O)C(C)=O.F | 1.41 | 0.05 | loss of hydrogen fluoride |
| CC/C(C(=O)O)=C(/C)F | 2.00 | -0.78 | [1,3] shift of a group |
| CC(=O)F.CCC#CO | 2.09 | 1.52 |  |
| C=C(O)C(=C=O)CC.F | 2.11 | 0.74 | loss of hydrogen fluoride |
| CC(=O)F.CCC=C=O | 2.39 | 0.24 |  |
| C=C(F)C(=C=O)CC.O | 3.18 | 0.90 | loss of water |